Calculated barriers (gas phase, electronic energies; relative to separate molecules; from a machine-learned potential, ±0.8 kcal/mol)

reactant: C=C1C(=N)C1C.CO[Si]1(C)CN1
product: CO[Si@@]1(C)CN1[C@]1(C)C(=N)[C@@H]1C
barrier: 48 kcal/mol